Partners for CS: lowest calculated barriers found (gas phase, electronic energies; reactants and products apart; closed-shell steps only; from a machine-learned potential)

barrier and reaction energy in kJ/mol
methylenetrimethylphosphorane → CSP(C)(C)(C)C   -9 ± 2   -72 ± 2
silane → CS[SiH3].[H][H]   205 ± 1   -37 ± 1
performic acid → C[SH]=O.O=CO   52 ± 2   -167 ± 2
phosphaethene → CPSC   125 ± 1   -164 ± 1
hydrazine → CNN.S   295 ± 1   6 ± 1
trimethylamine → CNC.CSC   277 ± 2   -12 ± 2
imidazole → CSC1C=NCN1   181 ± 2   22 ± 2
methanethiol → C.CSS   333 ± 8   -36 ± 1
hydrogen peroxide → COO.S   310 ± 1   16 ± 1
pyrrole → CSC1C=CCN1   163 ± 2   16 ± 2
boron trifluoride → CSB(F)F.F   125 ± 2   120 ± 2
trimethylphosphine → C.CSP(C)C   307 ± 2   -54 ± 2
hydroxyborane → CS[BH2-][OH2+]   77 ± 1   19 ± 1
hydrazoic acid → CS[N+](=[N-])N   174 ± 2   66 ± 1
methyl azide → C/N=[SH]/C.N#N   169 ± 2   -80 ± 2
furan → CSC1C=CCO1   162 ± 2   -16 ± 2